Computed reactions and their energies (gas phase, electronic energies; products apart; ±0.8 kcal/mol)

CC[C@@H]1CC(C)=N[C@@H]1C(C)=O

| product | reaction energy (kcal/mol) | kind |
|---|---|---|
| C=C1O[C@@]2(C)C[C@@H](CC)[C@@H]1N2 | 9.4 |  |
| CCC1CC(C)=N/C1=C(\C)O | 5.0 | [1,3] hydrogen shift |
| C=C(O)[C@H]1N=C(C)C[C@H]1CC | 11.3 | [1,3] hydrogen shift |
| C=C=O.CC[C@H]1C=N[C@H](C)C1 | 32.4 | loss of ketene |
| CCC/C=C(C)\N=C\C(C)=O | 18.6 |  |